Isomers by computed energy, kcal/mol (gas phase, no zero-point energy; best shapes found; ±0.5 kcal/mol)

isomer,energy
N#C/C=C\C(=O)Cl,0.0
N=C=C=CC(=O)Cl,35.6
N#CC1C=C(Cl)O1,36.1